Computed reactions and their energies (electronic energies, gas phase; reactants and products apart; closed-shell steps only; machine-learned potential)

reaction, reaction energy (kcal/mol)
C=C=C1N=C(C)[C@@H]2C[C@H]12>>C=C1C2=NC(C)=CCC12  21.4 ± 0.7
C=C=C1N=C(C)[C@@H]2C[C@H]12>>C=C1C2=CCC=C(C)N12  20.6 ± 0.7
C=C=C1N=C(C)[C@@H]2C[C@H]12>>C=CC1=C2CC2C(C)=N1  16.6 ± 0.7
C=C=C1N=C(C)[C@@H]2C[C@H]12>>C=C[C@@]12N=C(C)[C@H]3[C@@H]1[C@H]32  13.1 ± 0.7
F[C@@]1(S)[C@@H]2CO[C@@]1(N=S)N2>>FC(=S)C1CO/C(=N\S)N1  -53.8 ± 2.1
F[C@@]1(S)[C@@H]2CO[C@@]1(N=S)N2>>FC(=[SH+])C1CO/C(=N/[S-])N1  -8.3 ± 2.1
F[C@@]1(S)[C@@H]2CO[C@@]1(N=S)N2>>FC(=S)C1(N=S)NCCO1  -20.1 ± 2.1
C[C@@H]1C[C@]2(C)CO[C@@]1(Cl)O2>>CC1=C(Cl)OCC(C)(O)C1  5.1 ± 0.7
C[C@@H]1C[C@]2(C)CO[C@@]1(Cl)O2>>CC1=CO[C@](O)(Cl)[C@H](C)C1  -3.9 ± 0.7
C[C@@H]1C[C@]2(C)CO[C@@]1(Cl)O2>>CC1=C[C@@H](C)[C@@](O)(Cl)OC1  -1.4 ± 0.7
C[C@@H]1C[C@]2(C)CO[C@@]1(Cl)O2>>C=C1C[C@@H](C)[C@@](Cl)(OC)O1  10.4 ± 0.7
C[C@@H]1C[C@]2(C)CO[C@@]1(Cl)O2>>C=C1COC(Cl)(C(C)C)O1  8.5 ± 0.7
CC1(C)CCC1N=S>>C=C(C)CC/C=N/S  -17.2 ± 2.1
CC1(C)CCC1N=S>>CC1(C)CC/C1=N/S  -18.4 ± 2.1
C=C=CC1=C(Br)C(N)C1=O>>C=C=CC(=C=O)/C(Br)=C/N  -1.6 ± 0.7
C=C=CC1=C(Br)C(N)C1=O>>C=C=CC(=C=O)/C(Br)=C\N  1.0 ± 0.7
C=C=CC1=C(Br)C(N)C1=O>>C#C/C=C1/C(=O)[C@@H](N)[C@@H]1Br  4.3 ± 0.7
C=C=CC1=C(Br)C(N)C1=O>>C=C=C/C(=C\Br)C(=O)C=N  -0.8 ± 0.7
C=C=CC1=C(Br)C(N)C1=O>>CC1=CC12C(=O)C(N)=C2Br  10.3 ± 0.7
C=C=CC1=C(Br)C(N)C1=O>>C=C=C[C@@H]1C(=O)[C@H]2N[C@@]12Br  23.8 ± 0.7
Cc1ososc1C.ClC1N=CS1>>C=C1SOSO[C@@]1(C)[C@@H]1N[C@@H](Cl)S1  -17.0 ± 0.9
CCC/N=c1/o[nH]ooo1>>CCC/N=C(\OO)ON=O  -57.7 ± 0.7
CCO[C@@](C)(CS)[C@@H](C)O>>C=CC(C)(CS)OCC.O  17.0 ± 0.7
CCO[C@@](C)(CS)[C@@H](C)O>>C=S.CCO[C@H](C)[C@@H](C)O  25.8 ± 0.7
CCO[C@@](C)(CS)[C@@H](C)O>>C.CCOC(C)(C=O)CS  13.1 ± 0.7
CCO[C@@](C)(CS)[C@@H](C)O>>CC=O.CCOC(C)CS  14.7 ± 0.7
O=C1C(=S)O/C1=N/O>>O=NC1=C(O)C(=S)O1  32.1 ± 0.6
CC(O)C(=N)Cl.CCP(S)CC>>CCP(CC)S[C@@](N)(Cl)[C@H](C)O  -13.2 ± 0.8
CC(O)C(=N)Cl.CCP(S)CC>>CC.CCP(S)OC(C)C(=N)Cl  -8.7 ± 0.8
CC(O)C(=N)Cl.CCP(S)CC>>CCP(S)CCC(=N)C(C)O.Cl  -2.5 ± 0.8
CC(O)C(=N)Cl.CCP(S)CC>>CCP(CC)SN[C@@H](Cl)[C@H](C)O  -3.9 ± 0.8
CCC(N)(CF)C1=CCC1>>C=CC(=C)C(N)(CC)CF  -4.5 ± 0.7
CCC(N)(CF)C1=CCC1>>C/C=C(\CF)C1=CCC1.N  13.3 ± 0.7
CCC(N)(CF)C1=CCC1>>C#CC(N)(CC)CF.C=C  33.4 ± 0.7
CCC(N)(CF)C1=CCC1>>CCC(=N)C1=CCC1.CF  17.3 ± 0.7
CCC(N)(CF)C1=CCC1>>CC.N=C(CF)C1=CCC1  15.6 ± 0.7
CCC(N)(CF)C1=CCC1>>N[C@@]1(CF)CC[C@@H]2CC[C@H]21  0.7 ± 0.7
NC/C=N/C(N)OC(N)=O>>N/C=N/C(CN)OC(N)=O  -7.6 ± 0.7
NC/C=N/C(N)OC(N)=O>>N=C/N=C/CN.NC(=O)O  14.6 ± 0.7
NC/C=N/C(N)OC(N)=O>>N/C=N\C(N)CN.O=C=O  -6.2 ± 0.7
NC/C=N/C(N)OC(N)=O>>N=C1O[C@H](CN)N[C@H](N)O1  14.5 ± 0.7
NC/C=N/C(N)OC(N)=O>>N=C(O)OC(N)/N=C/CN  20.4 ± 0.7
NC/C=N/C(N)OC(N)=O>>N=CCN.N=COC(N)=O  19.7 ± 0.7